Calculated barriers (electronic energies, gas phase; closed-shell steps only; from a machine-learned potential)

# NC(C(=O)O)C(F)F

| product | barrier (kcal/mol) |
|---|---|
| F.N/C(=C\F)C(=O)O | 68.2 ± 0.6 |
| OC1(O)NC1C(F)F | 70.5 ± 0.6 |
| NC(=C(O)O)C(F)F | 72.7 ± 0.6 |
| NCC(F)F.O=C=O | 72.9 ± 0.6 |
| N/C=C/F.O=C(O)F | 78.3 ± 0.6 |
| NC(=C=O)C(F)F.O | 85.4 ± 0.6 |

# CS(=O)(=O)NC(C(=O)O)c1ccc(Cl)cc1

| product | barrier (kcal/mol) |
|---|---|
| C=S1(=O)NC(c2ccc(Cl)cc2)C(O)(O)O1 | 62.4 ± 1.1 |
| CS(=O)(=O)NCc1ccc(Cl)cc1.O=C=O | 78.7 ± 1.1 |

# CC#CC(NN(C)C)C(=O)O

| product | barrier (kcal/mol) |
|---|---|
| CC#CC(=N)C(=O)O.CNC | 44.0 ± 0.8 |
| CC#CC(NN(C)C)=C(O)O | 73.7 ± 0.8 |
| CC#CCNN(C)C.O=C=O | 75.8 ± 0.8 |
| CC#CC(=C=O)NN(C)C.O | 77.6 ± 0.8 |

# C=CC(Nc1ccccc1)C(=O)O

| product | barrier (kcal/mol) |
|---|---|
| O=C(O)[C@H]1CC[C@H]2C=CC=CC2=N1 | 72.4 ± 0.9 |
| O=C(O)[C@H]1C=C[C@H]2C=CCC(=C2)N1 | 100.3 ± 0.9 |

# COC(NS)C(=O)O

| product | barrier (kcal/mol) |
|---|---|
| CO.O=C([O-])/C=[NH+]\S | 33.2 ± 0.6 |
| COC1N(S)C1(O)O | 60.3 ± 0.6 |
| CO.O=C(O)/C=N/S | 60.7 ± 0.6 |
| C=O.OC(O)=CNS | 69.5 ± 0.6 |

# Cc1ccc(C(N)C(=O)O)cc1

| product | barrier (kcal/mol) |
|---|---|
| Cc1ccccc1.N=CC(=O)O | 105.9 ± 0.8 |

# Nc1ccc(C(NCCl)C(=O)O)cc1

| product | barrier (kcal/mol) |
|---|---|
| C=NC(C(=O)O)c1ccc(N)cc1.Cl | 28.7 ± 1.0 |
| N=C1C=CC(C(NCCl)C(=O)O)=CC1 | 96.8 ± 1.0 |

# C=C(C)C(N)C(=O)O

| product | barrier (kcal/mol) |
|---|---|
| CC(C)=CN.O=C=O | 36.4 ± 0.6 |
| C[C@H]1C[C@]1(N)C(=O)O | 65.2 ± 0.6 |
| C=C(C)C1NC1(O)O | 68.7 ± 0.6 |
| C=C1CC(O)(O)C1N | 75.5 ± 0.6 |
| C=C(C)C(N)=C=O.O | 77.8 ± 0.6 |
| C=C1CO[C@H](O)[C@H]1N | 95.4 ± 0.6 |

# O=C(O)C(NC1CCC1)c1cccs1

| product | barrier (kcal/mol) |
|---|---|
| C(=N/C1CCC1)/c1cccs1.O[C]O | 68.1 ± 1.0 |
| C=C[C@H](C)N[C@H](C(=O)O)c1cccs1 | 81.4 ± 2.2 |

# CN(C)C(N)C(=O)O

| product | barrier (kcal/mol) |
|---|---|
| CN(C)C=N.O.[C-]#[O+] | 53.0 ± 0.6 |
| CNC.N=CC(=O)O | 54.2 ± 0.6 |
| CN(C)C1NC1(O)O | 66.1 ± 0.6 |
| CN(C)C(N)=C(O)O | 82.4 ± 0.6 |
| CN(C)C(N)=C=O.O | 82.6 ± 0.6 |
| CN1CC(=O)C1N.O | 88.4 ± 0.6 |

# CS(=O)C(NC=O)C(=O)O

| product | barrier (kcal/mol) |
|---|---|
| C[S+](O)[CH-]NC=O.O=C=O | 28.3 ± 0.7 |
| CS(=O)C(/[NH+]=C\O)=C(\[O-])O | 37.8 ± 0.7 |
| C[S+](O)/C(NC=O)=C(\[O-])O | 44.8 ± 0.7 |
| C=S=O.O=CNC=C(O)O | 46.9 ± 0.7 |
| CS(=O)C(/N=C/O)C(=O)O | 54.0 ± 0.7 |
| [CH2-][S+](O)C(NC=O)C(=O)O | 56.3 ± 0.7 |

# N[C@H](C(=O)O)[C@@H]1CO1

| product | barrier (kcal/mol) |
|---|---|
| N/C=C/CO.O=C=O | 34.2 ± 0.6 |
| N/C(=C\CO)C(=O)O | 57.9 ± 0.6 |
| N/C=C/COC(=O)O | 60.9 ± 0.6 |
| CC(=O)C(N)C(=O)O | 63.0 ± 2.1 |
| NC(CC=O)C(=O)O | 63.1 ± 2.1 |
| OC1(O)N[C@H]1[C@@H]1CO1 | 70.5 ± 0.6 |
| NC(=C=O)C1CO1.O | 81.7 ± 0.6 |